Isomers, calculated energies in kcal/mol (gas phase, no zero-point energy; best shapes found; from a machine-learned potential)

| isomer | energy |
|---|---|
| C[C@H]1NC=C(O)C(=S)[C@H]1S | 0.0 |
| C[C@H]1N=CC(O)=C(S)[C@H]1S | 6.9 ± 0.7 |
| CC1=NC=C(O)[C@@H](S)[C@H]1S | 8.9 ± 0.7 |
| C[C@H]1NC=C(O)[C@@]2(S)S[C@@H]12 | 14.7 ± 0.7 |
| C[C@H]1N=C[C@H](O)[C@@]2(S)S[C@@H]12 | 14.9 ± 0.7 |
| CC1C=C(S)C(O)=CN1S | 25.8 ± 0.7 |
| C/C=N/C=C(O)\C(S)=C\S | 26.2 ± 0.7 |
| CC/N=C\C(O)=C(\S)C=S | 27.7 ± 0.7 |
| C[C@H]1N=CC(=[OH+])[C@H](S)[C@H]1[S-] | 49.5 ± 2.1 |

| isomer | energy |
|---|---|
| CN1CCC=C1Cl | 0.0 |
| C=[N+]1CCC[C-]1Cl | 24.7 ± 0.5 |
| C[N+]1=CCC[C-]1Cl | 27.9 ± 0.5 |
| C[NH+]1CC=C[C-]1Cl | 44.0 ± 0.5 |

| isomer | energy |
|---|---|
| O=C/C=C\C#CCl | 0.0 |
| OC1C=C1C#CCl | 39.5 ± 0.5 |
| ClC#C[C@H]1[C@@H]2O[C@H]12 | 59.6 ± 0.5 |

| isomer | energy |
|---|---|
| O=CC1C=N[C]OC1 | 0.0 |
| O=C1C2=NCC1CO2 | 19.1 ± 0.6 |
| O=C1C#[N+]CC1C[O-] | 28.9 ± 2.1 |

| isomer | energy |
|---|---|
| CC1=C(C(=S)C#N)CC1 | 0.0 |
| C=C(C)C(=C)C#CN=S | 54.1 ± 2.1 |
| CC1=C(C#CN=S)CC1 | 58.1 ± 2.1 |
| CC1=CCC1=C=CN=S | 58.5 ± 2.1 |
| CC12CCC1=C=C=NS2 | 67.4 ± 2.1 |

| isomer | energy |
|---|---|
| C=C=C(C)/C(C)=N/CF | 0.0 |
| C#C/C(C)=C(/C)NCF | 0.2 ± 0.6 |
| C=C1C(C)=C(C)N1CF | 0.2 ± 0.7 |
| CC1=C(C)C1(C)/N=C\F | 11.6 ± 0.7 |

| isomer | energy |
|---|---|
| O=C1CCC1S | 0.0 |
| CCC(S)=C=O | 0.5 ± 0.4 |
| C=C(O)C(=C)S | 5.1 ± 0.4 |
| OC1=C(S)CC1 | 9.7 ± 0.4 |

| isomer | energy |
|---|---|
| C/C=C\NBO | 0.0 |
| CC(BO)C=N | 22.9 ± 0.4 |
| CC/C=[NH+]\B[O-] | 28.4 ± 0.4 |
| C=C/C=[NH+]/[BH2-]O | 42.8 ± 0.4 |

| isomer | energy |
|---|---|
| C=C1C(C)=C1C(C)C | 0.0 |
| CC1=CC=C1C(C)C | 12.0 ± 0.3 |
| CC1=C2CC12C(C)C | 20.6 ± 0.3 |

| isomer | energy |
|---|---|
| CC[C@H]1C=C(C)[C@@H](C)N1O | 0.0 |
| CC[C@H]1C[C@@]2(C)ON1[C@@H]2C | 12.3 ± 0.7 |
| CC[C@H]1[C@H]2ON1[C@H](C)[C@H]2C | 18.1 ± 0.7 |
| C/C=C(/C)[C@@H]1[C@H](CC)N1O | 25.3 ± 0.7 |